Calculated reactions (electronic energies, gas phase; relative to separate molecules; machine-learned potential)

C[C:3]1=[CH:4]CO1.OCC[CH:2]=C=[NH:1] → C[C@@:3]1([C@H:2](C#[N:1])CCO)OC[CH2:4]1 (addition): broken N1–H5; formed C2–C3, H5–C4; barrier 69 ± 3 kJ/mol

C[C:3]1=[CH:4]CO1.N=[C:1]=[CH:2]CCO → C[C@@:3]12OC[C@@H:4]1[C@@H:2](CCO)[C:1]2=N ([2+2] cycloaddition): formed C1–C3, C2–C4; barrier 145 ± 3 kJ/mol

C[C:2]1=[CH:3]CO1.N=C=CCC[OH:1] → C[C:2]1([O:1]CCC=C=N)OC[CH2:3]1 (addition): broken O1–H4; formed O1–C2, H4–C3; barrier 176 ± 3 kJ/mol


CC/[N:1]=[CH:2]/[CH:3](O)[OH:4] → CC[NH:1][CH2:2][C:3](O)=[O:4] (rearrangement): broken C3–H5, O4–H6; formed N1–H6, C2–H5; barrier 151 ± 2 kJ/mol

CC/[N:1]=[CH:2]/C(O)[OH:3] → CC[NH:1][C@@H:2]1[C@H](O)[O:3]1 (rearrangement): broken O3–H4; formed N1–H4, C2–O3; barrier 154 ± 2 kJ/mol

CC/[N:1]=[CH:2]/C(O)[OH:3] → CC[NH:1][C@H:2]1[C@H](O)[O:3]1 (rearrangement): broken O3–H4; formed N1–H4, C2–O3; barrier 156 ± 2 kJ/mol

CC/N=C/[CH:1]([OH:2])[OH:3] → CC/N=C/[CH:1]=[O:3].[OH2:2] (loss of water): broken C1–O2, O3–H4; formed O2–H4; barrier 204 ± 2 kJ/mol

CC/[N:1]=C/[CH:2](O)O → CC[NH:1]C=[C:2](O)O ([1,3] hydrogen shift): broken C2–H3; formed N1–H3; barrier 318 ± 2 kJ/mol

C[CH2:1]/N=C/[CH:2](O)[OH:3] → C/[CH:1]=N/C=[CH:2]\O.[OH2:3] (loss of water): broken C1–H4, C2–O3; formed O3–H4; barrier 374 ± 2 kJ/mol


O[N:1]1N[NH:2]1 → O/[N:1]=[NH+]/[NH-:2] (ring opening): broken N1–N2; barrier 106 ± 1 kJ/mol

O[N:1]1N[NH:2]1 → O/[N:1]=[NH+]\[NH-:2] (ring opening): broken N1–N2; barrier 135 ± 8 kJ/mol

N1[N:2]([OH:1])[NH:3]1 → N([N:2]=[O:1])[NH2:3] (rearrangement): broken O1–H4, N2–N3; formed N3–H4; barrier 162 ± 1 kJ/mol

ON1[NH:1][NH:2]1 → ON1[N-:1][NH2+:2]1 ([1,2] hydrogen shift): broken N1–H3; formed N2–H3; barrier 212 ± 1 kJ/mol